Isomers, calculated energies in kcal/mol (gas phase, no zero-point energy; best shapes found)

isomer,energy
NC(N)OC1CN=CSC1,0.0
C=CCS/C=N\OC(N)N,40.1 ± 0.7
C=CCN(C=S)OC(N)N,44.0 ± 0.7

isomer,energy
NC1=N/C(=N/O)CCN1,0.0
NC1N=C(N=O)CCN1,36.1 ± 0.6
N=C/N=C(\CCN)N=O,51.4 ± 2.1

isomer,energy
C/C(CNC=S)=N\C(O)C#N,0.0
C/C(CNC=S)=N/C(O)C#N,0.4 ± 0.8
C=C1C[C@H](N)SN1[C@@H](O)C#N,8.7 ± 0.8
C=C(C)N(SC=N)C(O)C#N,20.8 ± 0.8
C/C(CN=C=CO)=N\SC=N,43.6 ± 0.8

isomer,energy
N=CC(=O)CN,0.0
N=C/C(O)=C\N,2.4 ± 0.4
N=C[C@H]1O[C@H]1N,18.0 ± 0.4

isomer,energy
C=NC1(N)OCOC1=O,0.0
C=[N+]1OCOC(N)=C1[O-],67.0 ± 0.7
C=NOCOC(N)=C=O,70.9 ± 0.7

isomer,energy
C[C@H]1CCCC[C@]1(N)C=O,0.0
CCCCC(C)C(=N)C=O,16.8 ± 0.7
C/C=C/CCC/C(N)=C/O,27.9 ± 0.7
CCCCC(C)C(N)=C=O,28.5 ± 0.7
CCCCCCC(N)=C=O,29.8 ± 0.7
C=CCCC(C)/C(N)=C\O,34.8 ± 0.7
C/C=C/CCC/C([NH3+])=C\[O-],61.4 ± 0.7

isomer,energy
C=CCCOC(OC)OBC,0.0
BOC(C)(OC)OCCC=C,8.4 ± 0.8
C=CCCO/C(O[BH2-]C)=[O+]/C,23.6 ± 0.8

isomer,energy
C[C@@]12CC[C@@](C)(O)[C@]1(Cl)C2,0.0
CC[C@@]1(C)C[C@@]1(Cl)C(C)=O,7.5 ± 0.7
C/C=C(\C)C/C(Cl)=C(\C)O,9.3 ± 0.7
C=C(O)[C@]1(Cl)C[C@]1(C)CC,20.5 ± 0.7
CC[C@@H](C)C[C@@]1(Cl)CC1=O,30.5 ± 0.7
C=C1OC1(Cl)C(C)(C)CC,34.4 ± 0.7

isomer,energy
CC1(C)NCON1,0.0
CC(C)=NCON,11.1 ± 0.5
C=C(C)NCON,13.3 ± 0.5

isomer,energy
C=NN(C)CCC,0.0
[CH]NN(C)CCC,39.7 ± 0.5
C=N[NH+](C)[CH-]CC,72.7 ± 0.5